Lowest calculated barriers found (gas phase, electronic energies; closed-shell steps only; ±0.8 kcal/mol)

reaction, barrier, reaction energy (kcal/mol)
C#CC[C@H]1C(=O)NC(=O)[C@@H]1OC -> C#CC[C@H]1C(=O)N=C(O)[C@@H]1OC | 55.1 | +17.0
C#CC[C@H]1C(=O)NC(=O)[C@@H]1OC -> C=C=COC1=CC(OC)C(=O)N1 | 62.9 | +37.9
C#CC[C@H]1C(=O)NC(=O)[C@@H]1OC -> COC1C(=O)NC2=C1CC=CO2 | 101.1 | -1.6
C#CC[C@H]1C(=O)NC(=O)[C@@H]1OC -> C#CCCC(OC)C(=O)N=C=O | 109.8 | +18.1
C[BH-](C)/[O+]=C(/C)P(C)C -> CBOC(C)(C)P(C)C | 25.9 | -33.7